Loss of water, calculated barrier and reaction energy (gas phase, electronic energies; products apart; closed-shell steps only)

barrier, reaction energy in kcal/mol
CO/C(CO)=C(/O)CN | C=C(OC)C(=O)CN.O | 35.7 ± 0.6 | -3.3 ± 0.6
CCC(=O)C(=O)C(O)O | CCC(=O)C(=O)C=O.O | 46.7 ± 0.4 | +16.7 ± 0.4
CC1=C(F)C(O)CN1 | Cc1[nH]ccc1F.O | 51.2 ± 0.6 | -9.8 ± 0.6
B[C@](C)(C#C)[C@@H](C)[C@@H](N)O | B[C@](C)(C#C)[C@@H](C)C=N.O | 53.8 ± 0.7 | +10.3 ± 0.7
CO[C@H](C/C=C/N)[C@@H](O)P | COC(C=P)C/C=C/N.O | 54.4 ± 0.7 | +10.4 ± 0.7
C=NOCC(C)(N)O | C=NOCC(C)=N.O | 54.5 ± 0.6 | +13.6 ± 0.6
CC(O)(O)C(N)(O)CN | CC(O)(O)C(=N)CN.O | 57.6 ± 0.6 | +14.2 ± 0.6
O/C=[NH+]/[SiH2-] | C#[N+][SiH2-].O | 63.8 ± 0.3 | +19.0 ± 0.3
ON1CCN2CCCC12 | C1=NC2CCCN2C1.O | 63.8 ± 0.6 | -27.2 ± 0.6
CC(/C=N/O)=C(\Cl)C(C)NO | CC(=N)/C(Cl)=C(C)\C=N\O.O | 64.6 ± 0.8 | -26.7 ± 0.8
O/N=C/C(O)=N/CS | N#C/C(O)=N/CS.O | 65.7 ± 0.6 | -24.0 ± 0.6
O[C@]1(CS)C=CCC[C@@H]1F | FC1CC=CC=C1CS.O | 67.3 ± 0.7 | +11.8 ± 0.7
O=C(O)C(C(=O)O)C(F)(F)F | O.O=C=C(C(=O)O)C(F)(F)F | 70.8 ± 0.8 | +28.3 ± 0.8
C/C=N/C(CO)O/C=C\O | C=C(/N=C/C)O/C=C\O.O | 74.6 ± 0.7 | +11.7 ± 0.7
O=C(O)C(CCO)C(=O)O | O.O=C=C(CCO)C(=O)O | 76.2 ± 0.4 | +28.9 ± 0.4